Calculated reaction energies (gas phase, no zero-point energy; relative to separate molecules; machine-learned potential, ±0.04 eV)

O=C1NC([OH:3])O1.O=C=C[C:1](F)=[S:2]>>O=C=C[C@:1](F)([SH:2])[O:3][C@H]1NC(=O)O1
broken O3–H4; formed C1–O3, S2–H4
energy change -0.03 eV

* * *

C=C[CH:4]=[CH2:3].CS(=O)c1n[cH:1]cc[cH:2]1>>C=C[CH:4]1[CH:2]2C=C[CH:1](N=C2S(C)=O)[CH2:3]1
formed C1–C3, C2–C4
energy change -0.09 eV

C=C[CH:4]=[CH2:3].CS(c1nccc[cH:1]1)=[O:2]>>C=C[CH:4]1[O:2][S+](C)C2=N[CH-]C=C[CH:1]2[CH2:3]1
formed C1–C3, O2–C4
energy change +1.28 eV

C=C[CH:4]=[CH2:3].CS(c1nccc[cH:1]1)=[O:2]>>C=C[CH:4]1[CH:1]2C=C[CH-]N=C2[S+](C)[O:2][CH2:3]1
formed C1–C4, O2–C3
energy change +1.37 eV

* * *

O=S(=O)(Cl)C[CH:1]1C[O+:2]1[B-:3](F)(F)[F:4]>>O=S(=O)(Cl)C[CH:1](C[O:2][B:3](F)F)[F:4]
broken C1–O2, B3–F4; formed C1–F4
energy change -0.44 eV

* * *

CS[c:2]1cccc[n:1]1.C[P:4](C)(C)=[CH2:3]>>CS[C:2]12C=CC=C[N:1]1[P:4](C)(C)(C)[CH2:3]2
formed N1–P4, C2–C3
energy change +0.04 eV

C=P(C)(C)[CH3:3].CSc1n[cH:1]cc[cH:2]1>>C=P(C)(C)[CH2:3][CH:1]1C=C[CH2:2]C(SC)=N1
broken C3–H4; formed C1–C3, C2–H4
energy change +0.30 eV

C=P(C)(C)[CH3:3].CS[c:2]1cc[cH:1]cn1>>C=P(C)(C)[CH2:3][C@H:1]1C=C[C@H:2](SC)N=C1
broken C3–H4; formed C1–C3, C2–H4
energy change +0.67 eV